Computed reactant, transition state and product (electronic energies, gas phase; from a machine-learned potential, ±3 kJ/mol)

CNC(C)(O)/C(N)=C/N → CC(=O)/C(N)=C/N.CN (loss of methylamine)

Start (Å)
C 2.148 -0.205 0.874
N 1.226 0.927 0.866
C -0.185 0.589 0.706
C -0.936 1.875 0.397
O -0.634 0.077 1.958
C -0.464 -0.510 -0.312
N -0.410 -1.833 0.178
C -0.592 -0.249 -1.619
N -0.603 -1.228 -2.629
H 3.155 0.172 1.046
H 2.132 -0.785 -0.051
H 1.892 -0.872 1.694
H 1.485 1.564 0.124
H -2.003 1.679 0.373
H -0.633 2.306 -0.557
H -0.719 2.599 1.180
H -0.192 0.619 2.619
H -1.065 -2.441 -0.292
H -0.602 -1.841 1.169
H -0.610 0.768 -1.978
H -0.571 -2.175 -2.290
H -1.340 -1.118 -3.305

Saddle point (Å), 137 kJ/mol above the start
C 2.169 -0.040 0.565
N 1.144 0.869 1.081
C -0.373 0.607 0.741
C -0.965 1.900 0.207
O -0.731 0.333 2.036
C -0.531 -0.584 -0.179
N -0.488 -1.814 0.504
C -0.607 -0.483 -1.514
N -0.591 -1.575 -2.399
H 3.131 0.229 0.992
H 2.218 0.011 -0.522
H 1.908 -1.055 0.853
H 1.390 1.839 0.919
H -2.041 1.775 0.112
H -0.555 2.197 -0.759
H -0.780 2.690 0.934
H 0.585 0.634 2.123
H -1.095 -2.512 0.100
H -0.764 -1.628 1.465
H -0.615 0.484 -1.992
H -0.683 -2.473 -1.954
H -1.246 -1.491 -3.161

Product (Å), -22 kJ/mol from the start
C 2.578 0.109 0.430
N 1.990 1.398 0.795
C -1.048 0.444 0.823
C -1.387 1.807 0.279
O -0.742 0.301 2.002
C -1.012 -0.717 -0.065
N -0.581 -1.939 0.497
C -1.253 -0.636 -1.390
N -1.154 -1.737 -2.216
H 3.231 -0.324 1.193
H 3.157 0.225 -0.485
H 1.781 -0.604 0.228
H 2.720 2.053 1.039
H -2.225 1.782 -0.414
H -0.509 2.200 -0.231
H -1.625 2.456 1.117
H 1.414 1.287 1.620
H -1.255 -2.679 0.351
H -0.449 -1.805 1.493
H -1.587 0.282 -1.846
H -0.522 -2.446 -1.874
H -1.038 -1.540 -3.194

Changing bonds at start, saddle and product (Å; atoms numbered as listed): N2–C3 1.46, 1.58, 3.19; O5–H17 0.96, 1.35, 2.40; N2–H17 2.28, 1.21, 1.01